Computed reactions and their energies (electronic energies, gas phase; products apart, ions in contact; closed-shell steps only; machine-learned potential)

CC=C=C(O)C(C)(N)CC

| product | reaction energy (kcal/mol) |
|---|---|
| C/C=C\C(=O)C(C)(N)CC | -22 ± 1 |
| C/C=C\[C@@]1(O)N[C@]1(C)CC | -1 ± 1 |
| CCC1=C([O-])C(C)(CC)[NH2+]1 | +10 ± 1 |
| CCC#CO.CCC(C)=N | +29 ± 1 |
| C/C=C(\C)N.CCC#CO | +33 ± 1 |
| CC=C=C(O)/C(C)=C/C.N | +17 ± 1 |
| CC=C=CO.CCC(C)=N | +21 ± 1 |
| C.C#CC(=O)C(C)(N)CC | +13 ± 1 |
| CC=C=C=O.CCC(C)N | +21 ± 1 |

* * *

ClN1NO1

| product | reaction energy (kcal/mol) |
|---|---|
| [O-]/[NH+]=N/Cl | -41 ± 1 |
| N=[N+]([O-])Cl | -45 ± 1 |
| Cl.N1=NO1 | -22 ± 1 |
| N1=[NH+]O1.[Cl-] | +38 ± 2 |

* * *

CN[C@@]1(C)C[C@@H](O)/C1=C/Cl

| product | reaction energy (kcal/mol) |
|---|---|
| CN[C@@]1(C)C[C@@]1(C=O)CCl | -10 ± 1 |
| CNC1(C)C=C/C1=C/Cl.O | +17 ± 1 |
| CNC(C)(/C=C\Cl)CC=O | -9 ± 1 |